Loss of methanol, calculated barrier (electronic energies, gas phase; closed-shell steps only; from a machine-learned potential, ±3 kJ/mol)

barrier in kJ/mol
- CNC(O)(OC)ON → C/[NH+]=C(\O)O[NH-].CO: 201
- CO[C@H]1N(OC)[C@]1(C)N → CO.CO/C=N/C(C)=N: 132
- C=C(OC)C(N)SN[SiH](C)C → C#CC(N)SN[SiH](C)C.CO: 335
- CNC(O)(OC)ON → CNC(=O)ON.CO: 143
- COC(=O)C(C)(Cl)CS → CC1(Cl)CSC1=O.CO: 202
- COC(=C=O)CC(O)SC → CO.CSC(O)C=C=C=O: 308